Calculated start, saddle point and product (gas phase, no zero-point energy; ±0.5 kcal/mol)

CC#CNC(=S)NN → CC#C/N=C(/S)NN ([1,3] hydrogen shift)

15
reactant, positions in Å
N -1.06 0.96 0.45
C -1.74 -0.10 -0.10
S -3.40 -0.11 -0.16
N -0.96 -1.09 -0.56
C 0.29 1.03 0.54
C 1.49 1.04 0.59
C 2.95 1.09 0.68
N -1.46 -2.25 -1.16
H -1.63 1.70 0.81
H 0.04 -1.02 -0.50
H 3.27 1.36 1.68
H 3.36 1.81 -0.03
H 3.37 0.11 0.45
H -2.10 -2.68 -0.50
H -2.05 -1.95 -1.93

15
transition state, 36.0 kcal/mol above the reactant
N -0.96 0.87 0.41
C -1.55 -0.19 -0.14
S -3.25 0.08 -0.06
N -0.92 -1.24 -0.64
C 0.38 0.98 0.52
C 1.57 1.12 0.64
C 3.01 1.30 0.80
N -1.56 -2.34 -1.22
H -2.28 1.26 0.56
H 0.09 -1.27 -0.62
H 3.25 1.61 1.81
H 3.38 2.07 0.11
H 3.54 0.38 0.59
H -2.19 -2.74 -0.53
H -2.14 -2.01 -1.99

15
product, +12.0 kcal/mol relative to the reactant
N -0.85 1.09 0.53
C -1.49 0.09 0.01
S -3.25 0.10 -0.05
N -0.91 -1.01 -0.52
C 0.49 0.99 0.54
C 1.70 0.95 0.56
C 3.16 0.96 0.62
N -1.58 -2.09 -1.09
H -3.30 1.30 0.54
H 0.10 -1.06 -0.51
H 3.50 1.23 1.62
H 3.57 1.68 -0.09
H 3.57 -0.02 0.38
H -2.19 -2.52 -0.40
H -2.14 -1.78 -1.88

Bond lengths, start to saddle to product (Å; atoms in order): N1-H9 1.01, 1.39, 2.46; S3-H9 2.71, 1.64, 1.34


CC(=O)NC(N)=S → CC(=O)/N=C(\N)S ([1,3] hydrogen shift)

13
reactant, positions in Å
N 0.43 -1.89 0.98
C 0.95 -0.67 1.15
S 2.15 -0.29 2.22
N 0.41 0.33 0.35
C -0.59 0.23 -0.60
C -0.89 1.52 -1.31
O -1.16 -0.81 -0.86
H -0.31 -2.03 0.31
H 0.80 -2.63 1.55
H 0.83 1.23 0.52
H -0.67 2.39 -0.70
H -1.93 1.52 -1.61
H -0.28 1.57 -2.21

13
transition state, 36.2 kcal/mol above the reactant
N 0.38 -1.92 0.94
C 0.83 -0.68 1.04
S 2.06 -0.07 2.07
N 0.39 0.37 0.32
C -0.61 0.26 -0.62
C -0.93 1.53 -1.35
O -1.18 -0.80 -0.87
H -0.36 -2.08 0.27
H 0.77 -2.64 1.52
H 1.37 1.01 1.10
H -0.71 2.40 -0.74
H -1.97 1.52 -1.65
H -0.31 1.58 -2.24

13
product, +15.7 kcal/mol relative to the reactant
N 0.43 -1.77 0.95
C 0.81 -0.50 0.96
S 2.10 -0.13 2.10
N 0.34 0.48 0.23
C -0.68 0.19 -0.67
C -1.11 1.38 -1.48
O -1.20 -0.90 -0.84
H -0.32 -2.00 0.30
H 0.85 -2.45 1.56
H 2.12 1.16 1.75
H -0.98 2.30 -0.92
H -2.14 1.26 -1.79
H -0.48 1.44 -2.37

Bond lengths, start to saddle to product (Å; atoms in order): N4-H10 1.01, 1.41, 2.44; S3-H10 2.64, 1.61, 1.34